[1,4] hydrogen shift: 12 computed examples (gas phase, no zero-point energy; closed-shell steps only; machine-learned potential)

barrier, reaction energy in kJ/mol
- C[N+]1=C(O)C([O-])=C=CO1 → CN1OC=C=C(O)C1=O: 13 ± 3, -48 ± 3
- CCC(Cl)(BO)C(O)=C=NC → CCC(Cl)(BO)C([O-])=C=[NH+]C: 161 ± 3, +24 ± 3
- C/C=C(\NCF)ON → CC/C(=[NH+]/CF)O[NH-]: 181 ± 2, +105 ± 2
- C#CN1CCC(C)P1 → C=[C-][N+]1=PC(C)CC1: 182 ± 2, +57 ± 2
- C[C@H]1[C@H](/C(=C\Br)N=S)N1C → CC1=[N+](C)C1/C(CBr)=N\[S-]: 209 ± 9, +103 ± 9
- O/N=C1\OCC1O → [O-]C1CO/C1=[NH+]\O: 210 ± 2, +182 ± 2
- C=C(CO)COC#CO → C=C(/C=[O+]\[C-]=C\O)CO: 220 ± 2, +83 ± 2
- C=C(Br)/C(NC)=C(/C)N → C=[NH+][C-](C(=C)Br)C(C)N: 246 ± 3, +108 ± 3
- C=C(C)N([SiH3])/N=C/F → CC(C)=[N+]([SiH2-])/N=C/F: 247 ± 2, +91 ± 2
- C=NC(OC)=C(C)C → C=N[C-]([O+]=C)C(C)C: 250 ± 2, +173 ± 9
- C#CN1CCC(C)P1 → C=[C-][N+]1=CCC(C)P1: 259 ± 2, +115 ± 2
- C=CN(N=C)C(=C)NC → C=CN([NH+]=C)C(=C)[N-]C: 295 ± 9, +267 ± 9